[R]CC(O)(F)C#N: computed barriers against R (electronic energies, gas phase; products apart; closed-shell steps only; lowest routes found; machine-learned potential, ±0.6 kcal/mol)

R = hydroxymethyl: N#CC(O)(F)CCO → O=C(F)CCO.[C-]#[NH+]

R,barrier / kcal/mol,reaction energy / kcal/mol
2-hydroxyethyl,57.9,17.1
hydroxy,58.6,19.5
H,59.6,17.7
phenyl,59.7,19.3
bromo,63.8,19.1
hydroxymethyl,65.2,16.4